Computed reactions and their energies (electronic energies, gas phase; reactants and products apart)

{"reactant": "C/C=C(\\O)C(C)(Cl)C(N)=C=O", "reactions_kcal_mol": [{"product": "C[C@H]1C(=O)[C@H](N)[C@](C)(Cl)C1=O", "reaction_energy": -35.2, "error": 0.8}, {"product": "CC[C@]1(O)C(=O)C(=N)[C@@]1(C)Cl", "reaction_energy": -5.3, "error": 0.8}, {"product": "C/C(Cl)=C(\\O)C(C)OC#CN", "reaction_energy": 38.4, "error": 0.8, "type": "[3,3] sigmatropic shift"}]}

---

{"reactant": "SCC1=NC1", "reactions_kcal_mol": [{"product": "C1NC12CS2", "reaction_energy": 0.1, "error": 0.4}, {"product": "C/N=C1/CS1", "reaction_energy": -15.4, "error": 0.3}, {"product": "[C-]#[N+]CCS", "reaction_energy": -18.7, "error": 0.3}]}

---

{"reactant": "N=C/C(CO)=N\\O", "reactions_kcal_mol": [{"product": "N/C=C(/CO)N=O", "reaction_energy": 8.0, "error": 0.5, "type": "[1,5] hydrogen shift"}, {"product": "NC1ON=C1CO", "reaction_energy": 12.5, "error": 0.5}, {"product": "C#N.OC/C=N/O", "reaction_energy": 13.2, "error": 0.5, "type": "loss of hydrogen cyanide"}]}

---

{"reactant": "CCCC(=N)O.C[C@H]1N[C@@H]1O", "reactions_kcal_mol": [{"product": "CCCC(N)=O.C[C@H]1N[C@@H]1O", "reaction_energy": -11.2, "error": 0.8}]}

---

{"reactant": "C=C(F)C(C)C.O=NC1OCS1", "reactions_kcal_mol": [{"product": "CC(C)C(C)(F)O/N=C1/OCS1", "reaction_energy": -49.6, "error": 0.8, "type": "addition"}]}

---

{"reactant": "C1=C(C2=NC2)N1", "reactions_kcal_mol": [{"product": "C=C(C#N)C=N", "reaction_energy": -96.4, "error": 0.4}]}

---

{"reactant": "C=C(C)OC(C)(C)OCOC", "reactions_kcal_mol": [{"product": "C=C(C)OCOC.CC(C)=O", "reaction_energy": 2.5, "error": 0.4, "type": "loss of acetone"}, {"product": "C=C(C)O.C=C(C)OCOC", "reaction_energy": 13.5, "error": 0.4}, {"product": "C=C=C.COCOC(C)(C)O", "reaction_energy": 24.9, "error": 0.5}, {"product": "COC1OC(C)(C)OC1(C)C", "reaction_energy": -30.0, "error": 0.4}]}

---

{"reactant": "C[C@]1(Br)O[C@@H]2CN2C1=O", "reactions_kcal_mol": [{"product": "Br.C=C1OC2CN2C1=O", "reaction_energy": 19.4, "error": 0.6, "type": "loss of hydrogen bromide"}, {"product": "CC1(Br)OCC=NC1=O", "reaction_energy": -15.0, "error": 0.6}, {"product": "C[C@]1(Br)O[C@@H]1CN=C=O", "reaction_energy": -6.1, "error": 0.6}, {"product": "O=C1[C@@H](CBr)O[C@@H]2CN12", "reaction_energy": 4.4, "error": 0.6}, {"product": "C[C@@](Br)(C=O)O[C@@H]1C=N1", "reaction_energy": 30.9, "error": 0.6}, {"product": "CC(O)(Br)C(=O)N1C=C1", "reaction_energy": 43.8, "error": 0.6}]}